Ring closure (ring of 4), calculated barrier and reaction energy (electronic energies, gas phase; ±0.6 kcal/mol)

barrier, reaction energy in kcal/mol
C=C(C)/C=C\C#[N+][B-](F)(F)F | CC1=CC(C#[N+][B-](F)(F)F)C1 | 44 | 9
C=NSN=C=NC(=C)C | C=NS/N=C1/CC(C)=N1 | 43 | 2
C/C=C(/C)C(OC)=C1COC1 | COC1=C(C)C(C)C12COC2 | 43 | 0
C=C/C=C(\N)C=C | C=CC1CC=C1N | 44 | 13
C/C=C(/N=O)OC | COC1=NOC1C | 31 | -7
BC(=C=O)C(=C)C(C)S | BC1=C(C(C)S)CC1=O | 36 | 12
C#C/C(=C\C)C(=C)C | C#CC1=C(C)CC1C | 43 | 7
C/C=C(/C=C/C)C(C)OCC | CCO[C@H](C)C1=C[C@H](C)[C@H]1C | 45 | 9
CCNC(C#CO)CN | CC[NH+]1C(O)=[C-]C1CN | 46 | 37
CNC#CC(=S)CCl | CNC1=C=C(CCl)S1 | 48 | 33
C=NC1=CCC(=O)O1 | O=C1CC2CN=C2O1 | 45 | 20
CCN=C=N/C=C\N(C)N | CC/N=C1\N=CC1N(C)N | 54 | 10